Computed reactions and their energies (gas phase, electronic energies; relative to separate molecules; closed-shell steps only; ±2 kJ/mol)

Reactant: C/C(Br)=N/CN.C1#[N+][CH-]CO1
Product: C/C(=N/CN)C1=NC(Br)CO1
Reaction energy: -258 kJ/mol

Reactant: C=C1C=NNC1(C)C
Product: C=C1[CH-][NH+]=NC1(C)C
Reaction energy: 78 kJ/mol

Reactant: C=C1C=NNC1(C)C
Product: CC1(C)C/C1=C/N=N
Reaction energy: 163 kJ/mol

Reactant: C=C1C=NNC1(C)C
Product: C=C=C[N-][NH+]=C(C)C
Reaction energy: 210 kJ/mol

Reactant: C=C1C=NNC1(C)C
Product: C=C1[C]NNC1(C)C
Reaction energy: 163 kJ/mol

Reactant: C=C1C=NNC1(C)C
Product: CC1=CN=NC1(C)C
Reaction energy: -5 kJ/mol

Reactant: C=C1C=NNC1(C)C
Product: [C-]#[N+]NC(C)(C)C=C
Reaction energy: 149 kJ/mol

Reactant: C#Cc1nc(O)co1.NC1N=CS1
Product: C=C(c1nc(O)co1)C1N=C(N)S1
Reaction energy: -225 kJ/mol